Isomers by computed energy, kJ/mol (gas phase, electronic energies; best shapes found; ±3 kJ/mol)

CB(C)CC(=O)C(=N)C(C)N  0
C=C1ON[C@@]1(B(C)C)[C@@H](C)N  255
CB(C)CC1=C(C(C)N)NO1  269
C#C[C@](NO)(B(C)C)[C@@H](C)N  327

NC1(C=C=O)CCCN1  0
NCCCC(N)=C=C=O  42
NC1(C#CO)CCCN1  133
NC1(C#C[O-])CCC[NH2+]1  142
N=C(C#CO)CCCN  152